Lowest calculated barriers found (gas phase, no zero-point energy; relative to the pair in contact; products in contact; closed-shell steps only; machine-learned potential)

# C=CO.[Cl-]

| product | barrier (kcal/mol) | reaction energy (kcal/mol) | kind |
|---|---|---|---|
| C=CCl.[OH-] | 77.1 ± 0.3 | 62.5 ± 0.3 | substitution at carbon |

* * *

# O/C=C/c1cccs1.[Cl-]

| product | barrier (kcal/mol) | reaction energy (kcal/mol) | kind |
|---|---|---|---|
| O/C=C/C([S-])=C/C=C/Cl | 51.8 ± 0.6 | 26.9 ± 0.6 |  |
| O/C=C/C(Cl)=C\C=C/[S-] | 58.1 ± 0.6 | 27.2 ± 0.7 |  |
| C#C/C=C([S-])/C=C/O.Cl | 64.5 ± 0.6 | 54.0 ± 0.6 |  |
| OC=C=C=C/C=C\S.[Cl-] | 67.9 ± 0.7 | 38.5 ± 0.6 |  |
| O/C=C\Cl.[c-]1cccs1 | 79.7 ± 0.6 | 60.1 ± 0.6 | substitution at carbon |

* * *

# C=C/C=C/O.[Cl-]

| product | barrier (kcal/mol) | reaction energy (kcal/mol) | kind |
|---|---|---|---|
| C=CCC=O.[Cl-] | 28.9 ± 0.4 | 5.5 ± 0.4 | hydrogen shift, carried by another molecule |
| C=C/C=C\Cl.[OH-] | 85.2 ± 0.5 | 61.7 ± 0.4 | substitution at carbon |

* * *

# N#C/C=C\O.[Cl-]

| product | barrier (kcal/mol) | reaction energy (kcal/mol) | kind |
|---|---|---|---|
| N=C(Cl)/C=C\[O-] | 26.0 ± 0.5 | 15.2 ± 0.4 | addition |
| O/C=C/Cl.[C-]#N | 67.3 ± 0.4 | 29.3 ± 0.4 | substitution at carbon |